[1,4] hydrogen shift: 13 computed examples (electronic energies, gas phase; closed-shell steps only; from a machine-learned potential)

barrier, reaction energy in kcal/mol
C=CC([O-])(C=C)c1ccc(Cl)cc1 | C=CC(O)(C=C)c1[c-]cc(Cl)cc1 | 18.2 ± 0.9 | +16.4 ± 0.9
CC(=O)O[CH-]C#N | C=C([O-])OCC#N | 20.7 ± 0.5 | -4.6 ± 0.5
C=CC([O-])(C=C)C(F)F | [CH-]=CC(O)(C=C)C(F)F | 21.5 ± 0.6 | +20.6 ± 0.6
C=CC([O-])(C=C)c1ccccc1 | [CH-]=CC(O)(C=C)c1ccccc1 | 22.6 ± 0.5 | +21.2 ± 0.5
C=CC([O-])(C=C)CC(C)=O | [CH-]=CC(O)(C=C)CC(C)=O | 24.4 ± 0.4 | +21.5 ± 0.4
C=CC([O-])(C=C)CO | [CH-]=CC(O)(C=C)CO | 25.0 ± 0.3 | +24.7 ± 0.3
N#C[CH-]Cc1ccccc1 | N#CCCc1[c-]cccc1 | 25.1 ± 0.7 | +16.5 ± 0.7
C=CC([O-])(O)C=C | [CH-]=CC(O)(O)C=C | 25.2 ± 0.3 | +23.6 ± 0.3
C=CC([O-])(C=C)c1ccco1 | C=CC(O)(C=C)c1[c-]cco1 | 26.6 ± 0.5 | +19.0 ± 0.5
C=CC[CH-]C#N | [CH-]=CCCC#N | 27.9 ± 0.5 | +20.6 ± 0.4
C/C=C1/BNCC=N1 | C=CC1=[BH-]NCC=[NH+]1 | 47.4 ± 0.6 | +23.3 ± 0.6
CSC#CN(C)C | C=[N+](C)/[C-]=C/SC | 54.6 ± 0.5 | +25.9 ± 0.5
CC(=O)NN1C=CCC1 | C/C([O-])=N/[N+]1=CCCC1 | 68.0 ± 0.6 | +1.4 ± 0.6